Computed reactions, easiest found (gas phase, electronic energies; reactants and products apart; closed-shell steps only; from a machine-learned potential)

# CCS/C(C)=C/O

| product | barrier (kJ/mol) | reaction energy (kJ/mol) |
|---|---|---|
| C=C.CC(=S)CO | 209 ± 2 | +99 ± 2 |
| C.CC[S+]=C=C[O-] | 328 ± 2 | +219 ± 2 |
| C=C([CH-]O)[SH+]CC | 335 ± 2 | +313 ± 2 |
| CCSC(C)=C=O.[H][H] | 373 ± 2 | +115 ± 2 |
| C=C=CO.CCS | 389 ± 2 | +171 ± 2 |
| CCS/C=C(\C)O | 433 ± 2 | -6 ± 2 |

# CC(Cl)C#CN.CC1CC=NS1

| product | barrier (kJ/mol) | reaction energy (kJ/mol) |
|---|---|---|
| C[C@H]1C[C@H](C(=C=N)[C@@H](C)Cl)NS1 | 99 ± 4 | -119 ± 4 |
| C[C@H](Cl)[C@H]([C]N)C[C@@H]1CC=NS1 | 219 ± 4 | -37 ± 4 |
| C[C@H](Cl)C1=C(N)SN=CC[C@H]1C | 296 ± 4 | -162 ± 4 |

# N/C(F)=C\CO

| product | barrier (kJ/mol) | reaction energy (kJ/mol) |
|---|---|---|
| C=CC(=N)F.O | 145 ± 2 | +10 ± 2 |

# CCC#CC(C)(F)C=O

| product | barrier (kJ/mol) | reaction energy (kJ/mol) |
|---|---|---|
| CC=C=C1[C@H](O)[C@@]1(C)F | 225 ± 3 | +112 ± 3 |
| CCC(=C=C(C)F)C=O | 229 ± 3 | -15 ± 3 |
| C=C(C#CCC)C=O.F | 245 ± 3 | +33 ± 3 |
| CCC1=C=C(C)C(F)O1 | 266 ± 3 | +121 ± 3 |
| CC=C=C=C(C)C=O.F | 278 ± 3 | +50 ± 3 |
| CCC#CC(C)=C=O.F | 308 ± 3 | +40 ± 3 |

# C=C(C)C(C)C(=C)CF

| product | barrier (kJ/mol) | reaction energy (kJ/mol) |
|---|---|---|
| C=C1C[C@](C)(CF)[C@H]1C | 254 ± 9 | +6 ± 3 |
| C=C1CC[C@H](CF)[C@H]1C | 291 ± 9 | -69 ± 3 |
| C=C1[C@H](C)[C@@H](C)C[C@H]1F | 296 ± 9 | -77 ± 3 |
| CC1=C(CF)CCC1C | 306 ± 3 | -83 ± 3 |
| C=C1CC[C@](C)(F)[C@H]1C | 367 ± 3 | -96 ± 3 |
| C[C@H]1CC=C(CF)[C@@H]1C | 449 ± 3 | -77 ± 3 |

# CC/C=C(\CBr)SCN

| product | barrier (kJ/mol) | reaction energy (kJ/mol) |
|---|---|---|
| C=N.CCCC(=S)CBr | 157 ± 3 | +90 ± 3 |
| Br.C=C(/C=C/C)SCN | 176 ± 3 | +78 ± 3 |
| CC/C=C(\CBr)[NH2+]C[S-] | 258 ± 3 | +122 ± 3 |
| CC/C=C(\[CH-]Br)[SH+]CN | 335 ± 3 | +299 ± 3 |

# CC1=C(Cl)C1(F)F

| product | barrier (kJ/mol) | reaction energy (kJ/mol) |
|---|---|---|
| CC#CC(F)(F)Cl | 231 ± 2 | -41 ± 2 |
| CC1(F)C(F)=C1Cl | 233 ± 2 | +58 ± 2 |
| CC1=C(F)C1(F)Cl | 245 ± 2 | +39 ± 2 |
| C=C1C(F)=C1Cl.F | 272 ± 2 | +156 ± 2 |
| C=C=C(Cl)C(F)F | 276 ± 9 | -37 ± 2 |

# CC[C@H]1N[Si@@H]1OC(C)=S

| product | barrier (kJ/mol) | reaction energy (kJ/mol) |
|---|---|---|
| CC[SiH](C=N)SC(C)=O | 232 ± 3 | -21 ± 3 |
| CC=S.CCC1N[Si]1=O | 248 ± 3 | +153 ± 3 |
| C/C=C\[SiH](N)OC(C)=S | 252 ± 3 | -145 ± 3 |
| CCC(=N)[SiH2]OC(C)=S | 296 ± 3 | -12 ± 3 |

# CC1=C(C#CC=O)CCC1=O

| product | barrier (kJ/mol) | reaction energy (kJ/mol) |
|---|---|---|
| C=C1C(=O)CCC1=C=CC=O | 216 ± 2 | +19 ± 2 |

# CC1CCNN=C1CF

| product | barrier (kJ/mol) | reaction energy (kJ/mol) |
|---|---|---|
| C/C=C(\CF)N=N.C=C | 266 ± 3 | +222 ± 3 |
| CC1CCN=[NH+][C-]1CF | 276 ± 3 | +86 ± 3 |
| CC/C(C)=C(/CF)N=N | 418 ± 3 | +100 ± 3 |

# O/N=C1\OCNNCP1O

| product | barrier (kJ/mol) | reaction energy (kJ/mol) |
|---|---|---|
| C=NNCP(O)C(=O)NO | 112 ± 3 | -35 ± 3 |
| C=NNCP(O)/C(O)=N/O | 134 ± 3 | -10 ± 3 |
| ON1[C]OCNNCP1O | 192 ± 3 | +187 ± 3 |
| O/N=C1\O[CH-]N[NH2+]CP1O | 267 ± 3 | +228 ± 3 |
| N=CP(O)/C(=N/O)OCN | 274 ± 3 | -51 ± 3 |

# NC1C(Cl)=C(Cl)N2CN12

| product | barrier (kJ/mol) | reaction energy (kJ/mol) |
|---|---|---|
| N[C@H]1N2CN=C(Cl)[C@]12Cl | 89 ± 9 | -114 ± 3 |
| N[C@H]1N2CN=C(Cl)[C@@]12Cl | 100 ± 9 | -109 ± 3 |
| NC1=NCN=C(Cl)C1Cl | 103 ± 9 | -233 ± 3 |
| NC1=C(Cl)C(Cl)=NCN1 | 113 ± 3 | -211 ± 3 |
| N[C@H]1N=CN=C(Cl)[C@H]1Cl | 149 ± 3 | -180 ± 3 |